[R]C=CCC=O: calculated barriers against R (gas phase, no zero-point energy; closed-shell steps only; lowest routes found; machine-learned potential, ±2 kJ/mol)

R = methylthio: CS/C=C/CC=O → CSC1CC=CO1

R,barrier / kJ/mol,reaction energy / kJ/mol
amino,239,-19
cyclopropyl,259,-10
dimethylphosphino,253,-4
methylthio,239,-12
phenoxy,246,-35
dimethylamino,233,-12